Loss of formaldehyde, calculated (gas phase, electronic energies; products apart, ions in contact; closed-shell steps only)

barrier, reaction energy in eV
CC/C=C/C(C)(C)CO | C=O.CCCC=C(C)C | 2.00 ± 0.02 | 0.88 ± 0.02
CCOC(C)N(C=N)OC | C=O.CCOC(C)/N=C\N | 2.10 ± 0.03 | -0.97 ± 0.03
COC(C)/C=C(/C)S | C/C=C/C(C)S.C=O | 2.19 ± 0.03 | 0.57 ± 0.02
CCS[SiH](CC)COC | C=O.CC[SiH2]CSCC | 3.36 ± 0.03 | 1.30 ± 0.03
CCC(=O)/C=C\OC | C=CC(=O)CC.C=O | 3.50 ± 0.09 | 0.59 ± 0.01
C=NC/C=[O+]/COC | C=NC/C=[O+]/C.C=O | 2.53 ± 0.03 | 0.24 ± 0.02
NC1=NCC(=O)N1CO | C=O.NC1=NCC(=O)N1 | 2.70 ± 0.03 | 0.95 ± 0.03
NC1=NCC(=O)N1CO | C=O.NC1=NC(=O)CN1 | 2.22 ± 0.03 | 1.00 ± 0.03
C=C(C)C(CO)CC#N | C=O.CC(C)=CCC#N | 1.92 ± 0.03 | 0.82 ± 0.03
CC(C)C(F)C=O | C=O.CC(C)=CF | 3.11 ± 0.02 | 1.23 ± 0.02
CO[C@H](C#CC=O)[C@@H](C)N | C=O.CC(N)C=C=CC=O | 2.08 ± 0.03 | 0.20 ± 0.03